Isomers, calculated energies in kcal/mol (gas phase, electronic energies; best shapes found; machine-learned potential)

N[C@@H]1C=C[C@H](F)S1  0.0
NC(=S)C/C=C\F  0.9 ± 0.5
NC(=S)C/C=C/F  3.3 ± 0.5
N/C=C/CC(F)=S  9.3 ± 0.5
F[C@H]1C[C@H]2N[C@H]2S1  14.8 ± 0.5
N/C=C/[C@H]1S[C@H]1F  15.4 ± 0.5
N=C/C=C\C(F)S  17.0 ± 0.5

CNC=C=C(C)C  0.0
CNC#CC(C)C  5.3 ± 0.5
C=[NH+]/[C-]=C/C(C)C  34.1 ± 0.5

C=C1[C@H](N)O[C@@H](F)[C@@H]1S  0.0
C=C(C=N)[C@@H](S)[C@@H](O)F  3.7 ± 0.6
C[C@@]12CNO[C@@H](F)[C@@H]1S2  34.3 ± 0.6
C=C1CNO[C@@H](F)[C@@H]1S  38.9 ± 0.6
C[C@]12CN1O[C@@H](F)[C@@H]2S  50.8 ± 0.6

S=C1C=CC(Cl)C1  0.0
S=C1CC=C(Cl)C1  4.9 ± 0.5
SC1=CC(Cl)C=C1  8.0 ± 0.5
C=CC(Cl)C=C=S  29.4 ± 0.5
S=C1C[C@@H]2[C@H](Cl)[C@H]12  34.3 ± 0.5
SC1=C[C@@H]2[C@H](Cl)[C@H]12  51.6 ± 0.5

N=C1CCC(O)=C1CN  0.0
NCC1=C(O)CC=C1N  10.6 ± 0.6
NCC1=C(N)CC=C1O  10.8 ± 0.6
NCC1=C(N)C=CC1O  19.5 ± 0.6
C/C=C(/N)C(=C=O)CN  27.0 ± 0.6

N=C1CC(S)(C(F)F)C1  0.0
C=C(N)C(F)(F)C(=C)S  0.5 ± 0.6
CC1(S)CC(=N)C1(F)F  1.4 ± 0.6
C=C(S)CC(N)=C(F)F  7.9 ± 0.6
N[C@]12C[C@](S)(C1)C2(F)F  19.6 ± 0.6

CC(SOC=O)C1CC1  0.0
O[C@@H]1C[C@@H](C2CC2)SO1  2.8 ± 0.6
O=CCC(SO)C1CC1  8.2 ± 0.6
O/C=C/C(SO)C1CC1  18.2 ± 0.6

C=CC#C/C=C/C  0.0
C=CC#CC1CC1  10.1 ± 0.3
C1=C=CCCCC=1  19.9 ± 0.3
C=C=C=C=CCC  20.3 ± 0.3
C1#C[C@@H]2C[C@@H]2CC1  30.2 ± 0.3
C1=CCCC2CC=12  33.5 ± 0.3

CC(=O)CS/C=C/N  0.0
C/C(CO)=C(\N)C=S  7.2 ± 0.6
C[C@@H](C=O)[C@@H](N)C=S  8.1 ± 0.6
C=C(CO)C(N)C=S  18.1 ± 0.6
CC1(/C(N)=C\S)CO1  21.7 ± 0.6
C[C@@]1([C@@H](N)C=S)CO1  26.2 ± 0.6
C[C@@]1([C@@H]([NH3+])[C-]=S)CO1  85.9 ± 0.6

C=C(Cl)C=C=O  0.0
C=CC(Cl)=C=O  7.6 ± 0.4
O=C(Cl)C1=CC1  26.2 ± 0.4
O=C1[C@@H]2C[C@]12Cl  28.1 ± 0.4
OC1=C2CC12Cl  58.6 ± 0.5